Addition, calculated (electronic energies, gas phase; relative to separate molecules; closed-shell steps only)

reaction energy in eV
C#N.NC(=O)C1CO1 | N=COC(=N)C1CO1 | 0.38 ± 0.02
C1CC(C2CO2)C1.C=CC(=C)C | C/C=C(/C)C[C@H]1O[C@H]1C1CCC1 | -1.00 ± 0.02
C=COC.Clc1ccc(C2CO2)cc1 | CO/C=C/[C@H]1C=C([C@H]2CO2)CC=C1Cl | 0.44 ± 0.04
CC(=O)C(=N)Cl.CSN=C=N | CSN(C#N)C(C)(O)C(=N)Cl | -0.72 ± 0.03
C=CN(C)C.OCC1CO1 | CN(C)CCOCC1CO1 | -0.38 ± 0.03
C=N/C(P)=C\O.O=C=S | C=NC(=P)C(O)SC=O | 0.86 ± 0.03
C=CC(=C)C.FC(F)(F)C1CO1 | CC(C)=CC[C@H]1O[C@H]1C(F)(F)F | -1.02 ± 0.04
C/C(=C/F)ON.CC1=CSC1C | C=C1[C@H](C)S[C@H]1[C@](C)(CF)ON | -1.23 ± 0.04
FC1CO1.c1cc[nH]c1 | F[C@H]1O[C@@H]1[C@H]1C=CCN1 | 0.06 ± 0.03
O=CC1CO1.c1c[nH]cn1 | O=C[C@]1([C@@H]2C=NCN2)CO1 | 0.12 ± 0.03